Loss of ethylene, calculated barrier and reaction energy (electronic energies, gas phase; products apart; closed-shell steps only)

barrier, reaction energy in kJ/mol
CCO/C(N)=C/N | C=C.NCC(N)=O | 169 ± 2 | -23 ± 2
C#CN(CC)C(C)C | C=C.C=C=NC(C)C | 209 ± 2 | 25 ± 2
CCN(N)/C(C)=C\N | C/C(CN)=N/N.C=C | 239 ± 2 | 58 ± 2
CC[C@H](C)/C=C1\N[C@@]1(C)F | C/C=C/[C@@H]1N[C@@]1(C)F.C=C | 240 ± 3 | 69 ± 3
CCC(CC)C(=O)Br | C=C.CC/C=C(\O)Br | 276 ± 2 | 195 ± 2
CC[C@H](C)/C=C(\Cl)[C@@H](C)Cl | C/C=C\[C@@H](Cl)[C@@H](C)Cl.C=C | 278 ± 3 | 116 ± 3
C=CC(N)(Br)CC | C/C=C(\N)Br.C=C | 286 ± 2 | 124 ± 2
CCN(N)/C(C)=C\N | C/C(=C/N)NN.C=C | 302 ± 2 | 94 ± 2
CCN[C@](C)(S)[C@@H](N)O | C=C.C[C@@](N)(S)[C@@H](N)O | 316 ± 3 | 78 ± 3
C#CC1CN1CC | C#CC1CN1.C=C | 319 ± 2 | 95 ± 2
C=CC(C)(N)N | C=C.CC(=N)N | 328 ± 9 | 40 ± 2
CCN1CCN(C)OC1=N | C=C.CN1CCNC(=N)O1 | 346 ± 3 | 97 ± 3